Calculated reaction path (gas phase, no zero-point energy; machine-learned potential, ±0.7 kcal/mol)

CSN=C=[S+]/C(C#N)=C/[O-] → CS/N=C/SC(=C=O)C#N ([1,4] hydrogen shift)

Reactant (Å):
C -1.022 -1.324 2.214
S -0.520 0.347 2.658
N 0.689 0.571 1.569
C 1.476 0.582 0.701
S 2.173 0.358 -0.837
H -0.225 -2.027 2.436
H -1.313 -1.362 1.167
H -1.878 -1.519 2.860
C -0.213 -0.610 -1.488
N -0.963 -1.427 -1.134
C 0.424 1.570 -2.539
O -0.605 1.740 -3.165
C 0.742 0.384 -1.784
H 1.225 2.333 -2.531

Transition state (Å), 36.2 kcal/mol above it:
C -1.018 -1.033 2.449
S -0.529 0.660 2.105
N 0.698 0.328 1.037
C 1.266 0.782 0.078
S 2.292 0.100 -1.289
H -0.218 -1.566 2.953
H -1.304 -1.524 1.523
H -1.880 -0.949 3.108
C -0.076 -0.907 -1.890
N -0.850 -1.689 -1.509
C 0.335 1.425 -2.242
O -0.123 2.254 -2.935
C 0.891 0.061 -2.293
H 0.506 1.674 -0.969

Product (Å), at -27.8 kcal/mol:
C 0.313 -0.638 3.653
S -0.453 0.398 2.408
N 0.398 -0.205 1.076
C 0.083 0.205 -0.081
S 1.021 -0.408 -1.450
H 1.387 -0.474 3.660
H 0.091 -1.685 3.460
H -0.110 -0.342 4.610
C -1.162 -0.551 -3.216
N -2.127 -1.114 -3.529
C 0.426 1.228 -3.412
O 0.830 2.168 -3.936
C 0.008 0.128 -2.785
H -0.716 0.906 -0.331

Bond lengths, start to saddle to product (Å; atoms in order): C11–H14 1.11, 1.31, 3.30; C4–H14 3.69, 1.57, 1.09